Loss of water: 9 computed examples (electronic energies, gas phase; products apart; closed-shell steps only)

(barrier, reaction energy; kcal/mol)
CC1(C)CC=C(F)OC1(C)O → C=C1OC(F)=CCC1(C)C.O: 77.8 ± 0.8, +21.8 ± 0.8
C=C[C@](C)(O)[C@@H](F)CC → C=CC(=C)C(F)CC.O: 73.6 ± 0.6, +13.4 ± 0.6
C=C1C(C)=C(C)C1O → C=C1C=C(C)C1=C.O: 80.9 ± 0.3, +15.1 ± 0.3
C=C[C@](C)(O)[C@@H](F)CC → C=C/C(C)=C(/F)CC.O: 73.7 ± 0.6, +10.1 ± 0.6
C[C@H](S)C[C@](O)(S)CO → CC(S)CC(=S)CO.O: 40.0 ± 0.6, +10.6 ± 0.6
C/C(=C/N)CC(C)O → C=CC/C(C)=C\N.O: 70.9 ± 0.6, +17.6 ± 0.6
C[C@H](O)/C=C/[C@@H](O)S → CC=C=CC(O)S.O: 75.1 ± 0.6, +24.4 ± 0.6
CC#CN(O)PBr → CC#C/N=P\Br.O: 41.2 ± 2.1, -32.7 ± 0.5
C/C(=N\N)[C@H](Cl)[C@H](C)O → C/C=C(Cl)\C(C)=N\N.O: 72.1 ± 0.6, +15.5 ± 0.6